Calculated reactions (electronic energies, gas phase; relative to separate molecules; ±0.9 kcal/mol)

reactant: C=CC#CNC.C=COC(N)O
product: CNC1=C=CCC[C@H]1O[C@@H](N)O
barrier: 29.5 kcal/mol

reactant: C=CC#CNC.C=COC(N)O
product: C=CC(=C=NC)[C@H](C)O[C@H](N)O
barrier: 31.7 kcal/mol

reactant: C=CC#CNC.C=COC(N)O
product: C=CO[C@H](N)O[C@H](C)C#CNC
barrier: 49.4 kcal/mol

reactant: C=CN1CC(C)(N=C)CC1=C
product: C=CN1CC(C)=NCCC1=C
barrier: 39.1 kcal/mol

reactant: C=CN1CC(C)(N=C)CC1=C
product: C=C[N+]1=CC(C)(N=C)C[C-]1C
barrier: 83.7 kcal/mol